Lowest calculated barriers found (electronic energies, gas phase; reactants and products apart; closed-shell steps only; from a machine-learned potential)

**C#CCNC(=O)Nc1ccc(F)cc1**
→ C#CCN/C(O)=N\c1ccc(F)cc1: reaction energy 13 ± 1 kcal/mol, activation energy 44 ± 1 kcal/mol  ([1,3] hydrogen shift)
→ C=C=COC(=N)Nc1ccc(F)cc1: reaction energy 20 ± 1 kcal/mol, activation energy 54 ± 1 kcal/mol  ([3,3] sigmatropic shift)
→ C#C.C=NC(=O)Nc1ccc(F)cc1: reaction energy 26 ± 1 kcal/mol, activation energy 82 ± 1 kcal/mol  (loss of acetylene)
**NCNC(=O)NC1CCC1**
→ NCN/C(O)=N\C1CCC1: reaction energy 17 ± 1 kcal/mol, activation energy 47 ± 1 kcal/mol  ([1,3] hydrogen shift)
→ C=NC(=O)NC1CCC1.N: reaction energy 20 ± 1 kcal/mol, activation energy 48 ± 1 kcal/mol  (loss of ammonia)
→ NC[NH2+]/C([O-])=N/C1CCC1: reaction energy 32 ± 1 kcal/mol, activation energy 49 ± 1 kcal/mol  ([1,3] hydrogen shift)
→ OC1(NC2CCC2)NCN1: reaction energy 38 ± 1 kcal/mol, activation energy 71 ± 1 kcal/mol
→ CCC/C=N/C(=O)NCN: reaction energy -6 ± 1 kcal/mol, activation energy 83 ± 1 kcal/mol
**C#CC(C)(C)C.CC1=NC1(C)C**
→ C=C(CC1(C)N=C1C)C(C)(C)C: reaction energy -34 ± 1 kcal/mol, activation energy 77 ± 2 kcal/mol  (addition)
**C=CCC=C=O.CC/C=C(/O)S**
→ C=CCCC(=O)C(CC)C(O)=S: reaction energy -44 ± 1 kcal/mol, activation energy 21 ± 1 kcal/mol  (addition)
→ CCC(CCCC=C=O)C(O)=S: reaction energy -40 ± 1 kcal/mol, activation energy 25 ± 1 kcal/mol  (addition)
→ CC[C@@H](C(O)=S)[C@@H](C)CC=C=O: reaction energy -42 ± 1 kcal/mol, activation energy 28 ± 1 kcal/mol  (addition)
→ C=CC[C@@H](C=O)[C@@H](CC)C(O)=S: reaction energy -39 ± 1 kcal/mol, activation energy 37 ± 1 kcal/mol  (addition)
**CSC1([SiH3])C(=O)O/C1=C(\C)Br**
→ CSC(=C=O)/C(O[SiH3])=C(/C)Br: reaction energy -9 ± 1 kcal/mol, activation energy 46 ± 1 kcal/mol
→ CSC1=C(C(C)([SiH3])Br)OC1=O: reaction energy 13 ± 1 kcal/mol, activation energy 48 ± 1 kcal/mol  ([1,3] shift of a group)
→ CSC([SiH3])=C=C(C)Br.O=C=O: reaction energy -6 ± 1 kcal/mol, activation energy 49 ± 1 kcal/mol  (retro-[2+2] cycloaddition)
→ CC(Br)=C=O.CSC([SiH3])=C=O: reaction energy 30 ± 1 kcal/mol, activation energy 49 ± 1 kcal/mol  (retro-[2+2] cycloaddition)
**CC1CCSCP1**
→ C=PC(C)CCS: reaction energy 23 ± 1 kcal/mol, activation energy 60 ± 1 kcal/mol
→ C.C1=PCSCC1: reaction energy 20 ± 1 kcal/mol, activation energy 91 ± 2 kcal/mol  (loss of methane)
→ C[C@@H]1PCS[C@@H]1C: reaction energy -1 ± 1 kcal/mol, activation energy 92 ± 1 kcal/mol
→ C/C=P/CSCC: reaction energy 20 ± 1 kcal/mol, activation energy 94 ± 1 kcal/mol
→ C/C=P\CSCC: reaction energy 20 ± 1 kcal/mol, activation energy 98 ± 1 kcal/mol
**CONC(=O)NC1CCC1**
→ CO/N=C(/O)NC1CCC1: reaction energy 10 ± 1 kcal/mol, activation energy 46 ± 1 kcal/mol  ([1,3] hydrogen shift)
→ CO/N=C(\[O-])[NH2+]C1CCC1: reaction energy 29 ± 1 kcal/mol, activation energy 49 ± 1 kcal/mol  ([1,3] hydrogen shift)
→ C=O.N=C(O)NC1CCC1: reaction energy -9 ± 1 kcal/mol, activation energy 55 ± 1 kcal/mol  (loss of formaldehyde)
→ C=C.C=CNC(=O)NOC: reaction energy 24 ± 1 kcal/mol, activation energy 71 ± 2 kcal/mol  (retro-[2+2] cycloaddition)
**C=C(C)NC(=O)NC#N**
→ C=C(C)N=C=O.N#CN: reaction energy 19 ± 1 kcal/mol, activation energy 56 ± 1 kcal/mol
→ CC1CN=C=NC(=O)N1: reaction energy 16 ± 1 kcal/mol, activation energy 67 ± 1 kcal/mol
→ CC(C)=NC(=O)NC#N: reaction energy 1 ± 1 kcal/mol, activation energy 68 ± 1 kcal/mol  ([1,3] hydrogen shift)
→ C#CC.N#CNC(=N)O: reaction energy 49 ± 1 kcal/mol, activation energy 76 ± 1 kcal/mol
→ C=C=C.N#CNC(=N)O: reaction energy 51 ± 1 kcal/mol, activation energy 78 ± 1 kcal/mol
→ C=C(C)NC(=O)N=C=N: reaction energy 5 ± 1 kcal/mol, activation energy 83 ± 1 kcal/mol
→ C=C1CC(O)(NC#N)N1: reaction energy 33 ± 1 kcal/mol, activation energy 86 ± 1 kcal/mol
**O=C(O)OCO.SC(Cl)CCl**
→ OCOC(O)(O)SC(Cl)CCl: reaction energy 10 ± 1 kcal/mol, activation energy 41 ± 1 kcal/mol  (addition)
**CNC(=O)NCC#N**
→ C[NH2+]/C([O-])=N/CC#N: reaction energy 28 ± 1 kcal/mol, activation energy 47 ± 1 kcal/mol  ([1,3] hydrogen shift)
→ C/N=C(/O)NCC#N: reaction energy 17 ± 1 kcal/mol, activation energy 48 ± 1 kcal/mol  ([1,3] hydrogen shift)
→ CN=C=O.N#CCN: reaction energy 23 ± 1 kcal/mol, activation energy 50 ± 1 kcal/mol
→ C/N=C1/NCC(=N)O1: reaction energy 15 ± 1 kcal/mol, activation energy 80 ± 1 kcal/mol
→ CNC(=O)N1CC1=N: reaction energy 35 ± 1 kcal/mol, activation energy 88 ± 1 kcal/mol
**O=C(NB(O)O)NC(F)(F)F**
→ OB(O)N/C(O)=N\C(F)(F)F: reaction energy 12 ± 1 kcal/mol, activation energy 42 ± 1 kcal/mol  ([1,3] hydrogen shift)
→ OB(O)/N=C(/O)NC(F)(F)F: reaction energy 21 ± 1 kcal/mol, activation energy 58 ± 1 kcal/mol  ([1,3] hydrogen shift)
→ [O-]/C(=N\C(F)(F)F)[NH2+]B(O)O: reaction energy 35 ± 1 kcal/mol, activation energy 58 ± 1 kcal/mol  ([1,3] hydrogen shift)
→ NC(F)(F)F.O=C=NB(O)O: reaction energy 18 ± 1 kcal/mol, activation energy 60 ± 1 kcal/mol
→ F.O=C(N=C(F)F)NB(O)O: reaction energy 25 ± 1 kcal/mol, activation energy 62 ± 1 kcal/mol  (loss of hydrogen fluoride)
→ N=C(F)F.O=C(F)NB(O)O: reaction energy 24 ± 1 kcal/mol, activation energy 73 ± 1 kcal/mol
→ N=C(NB(O)O)OC(F)(F)F: reaction energy 23 ± 1 kcal/mol, activation energy 85 ± 1 kcal/mol  ([1,3] shift of a group)
**C[C@@H]1NO[C@H](O)O1**
→ CC(NO)OC=O: reaction energy -4 ± 1 kcal/mol, activation energy 42 ± 1 kcal/mol